Calculated reaction path (gas phase, no zero-point energy; ±3 kJ/mol)

C#CC[C@@H](C)[C@H](C)F → C#CCC(C)C=C.F (loss of hydrogen fluoride)

Start (Å)
C 0.232 1.423 2.958
C -0.350 1.028 1.979
C -1.027 0.526 0.785
C -0.328 -0.679 0.142
C -1.137 -1.180 -1.047
C 1.117 -0.362 -0.220
C 1.314 0.669 -1.305
F 1.710 -1.556 -0.648
H 0.738 1.774 3.822
H -2.044 0.236 1.049
H -1.115 1.333 0.054
H -0.280 -1.475 0.890
H -0.616 -1.990 -1.554
H -2.104 -1.553 -0.715
H -1.319 -0.383 -1.769
H 1.651 -0.063 0.682
H 0.928 1.636 -0.985
H 0.815 0.373 -2.224
H 2.377 0.780 -1.510

Saddle point (Å), 253 kJ/mol above the start
C 0.573 1.143 3.146
C -0.132 0.925 2.193
C -0.957 0.629 1.024
C -0.389 -0.509 0.147
C -1.341 -0.819 -0.995
C 0.974 -0.084 -0.296
C 1.247 0.602 -1.488
F 1.567 -1.788 -1.096
H 1.183 1.342 3.992
H -1.954 0.333 1.349
H -1.070 1.530 0.418
H -0.266 -1.392 0.772
H -0.911 -1.574 -1.648
H -2.281 -1.197 -0.595
H -1.567 0.071 -1.584
H 1.751 -0.144 0.451
H 0.425 0.904 -2.121
H 1.554 -0.623 -1.739
H 2.153 1.188 -1.541

Product (Å), 48 kJ/mol from the start
C 0.521 0.993 3.324
C -0.184 0.857 2.356
C -1.013 0.668 1.168
C -0.375 -0.267 0.123
C -1.348 -0.506 -1.021
C 0.953 0.283 -0.312
C 1.305 0.590 -1.563
F 1.568 -2.491 -1.618
H 1.132 1.119 4.181
H -1.977 0.254 1.468
H -1.210 1.637 0.705
H -0.182 -1.220 0.626
H -0.939 -1.206 -1.748
H -2.278 -0.925 -0.641
H -1.585 0.427 -1.534
H 1.668 0.450 0.486
H 0.632 0.458 -2.400
H 1.591 -1.582 -1.436
H 2.282 0.998 -1.778

Bond lengths, start to saddle to product (Å; atoms in order): C6–F8 1.40, 1.97, 3.13; C7–H18 1.09, 1.29, 2.20; F8–H18 2.65, 1.33, 0.93


C=COC(=S)C(C)(C)C(=C)C → C#C.C=C(C)C(C)(C)C(=O)S (loss of acetylene)

Start (Å)
C 0.546 0.809 -3.769
C -0.531 0.814 -2.991
O -0.668 0.486 -1.655
C 0.285 0.497 -0.710
S 1.844 0.924 -0.887
C -0.347 0.151 0.643
C -0.740 1.498 1.262
C -1.621 -0.692 0.474
C 0.641 -0.624 1.499
C 1.091 -0.177 2.674
C 1.050 -1.976 0.986
H 1.538 0.582 -3.430
H 0.386 1.060 -4.807
H -1.513 1.044 -3.375
H -1.245 1.338 2.215
H 0.134 2.126 1.421
H -1.427 2.021 0.596
H -1.982 -0.975 1.463
H -2.398 -0.125 -0.032
H -1.437 -1.598 -0.099
H 0.813 0.784 3.078
H 1.770 -0.779 3.261
H 1.388 -1.922 -0.049
H 1.861 -2.382 1.586
H 0.217 -2.680 1.024

Saddle point (Å), 216 kJ/mol above the start
C 0.680 0.629 -3.740
C -0.531 0.790 -3.482
O -0.806 1.034 -1.515
C 0.064 0.685 -0.694
S 1.750 0.826 -1.009
C -0.426 0.187 0.677
C -0.865 1.457 1.418
C -1.659 -0.702 0.462
C 0.656 -0.580 1.411
C 1.285 -0.093 2.484
C 0.981 -1.956 0.899
H 1.327 0.773 -2.603
H 1.303 0.431 -4.590
H -1.587 0.907 -3.550
H -1.249 1.197 2.404
H -0.041 2.158 1.536
H -1.654 1.949 0.852
H -2.014 -1.064 1.426
H -2.451 -0.133 -0.016
H -1.430 -1.561 -0.167
H 1.070 0.882 2.894
H 2.050 -0.675 2.979
H 1.135 -1.950 -0.180
H 1.888 -2.331 1.369
H 0.173 -2.655 1.115

Product (Å), 63 kJ/mol from the start
C 1.272 0.574 -5.229
C 0.390 0.522 -4.411
O -0.961 0.455 -1.500
C -0.205 0.527 -0.564
S 1.493 1.058 -0.742
C -0.614 0.212 0.880
C -0.820 1.560 1.579
C -1.948 -0.537 0.850
C 0.463 -0.641 1.531
C 1.171 -0.235 2.586
C 0.687 -1.998 0.923
H 1.364 1.297 -2.055
H 2.039 0.614 -5.962
H -0.372 0.477 -3.666
H -1.168 1.393 2.598
H 0.095 2.148 1.614
H -1.577 2.135 1.047
H -2.237 -0.797 1.868
H -2.720 0.092 0.412
H -1.888 -1.446 0.257
H 1.026 0.729 3.051
H 1.927 -0.879 3.015
H 0.790 -1.936 -0.163
H 1.591 -2.451 1.324
H -0.149 -2.665 1.132

Changing bonds at start, saddle and product (Å; atoms numbered as listed): C1–H12 1.07, 1.32, 3.26; C2–O3 1.38, 2.00, 3.21; S5–H12 2.58, 1.65, 1.34


C[C@@H]1CCN[C@H](C)N1C → C/C=N/CCC(C)NC

Start (Å)
C -1.087 -1.431 -1.746
C -0.500 -0.969 -0.421
C -1.623 -0.763 0.587
C -1.075 -0.250 1.905
N -0.238 0.926 1.721
C 0.806 0.706 0.743
C 1.618 1.983 0.626
N 0.271 0.276 -0.565
C 1.351 0.102 -1.527
H -1.797 -2.237 -1.562
H -1.617 -0.607 -2.223
H -0.336 -1.809 -2.436
H 0.166 -1.763 -0.033
H -2.331 -0.039 0.173
H -2.154 -1.707 0.726
H -1.875 -0.007 2.604
H -0.460 -1.023 2.373
H -0.811 1.699 1.397
H 1.447 -0.097 1.149
H 1.815 2.357 1.628
H 1.050 2.734 0.074
H 2.570 1.832 0.124
H 2.076 -0.663 -1.207
H 0.947 -0.193 -2.490
H 1.879 1.037 -1.672

Saddle point (Å), 245 kJ/mol above the start
C -1.090 -1.414 -1.695
C -0.490 -0.993 -0.366
C -1.589 -0.845 0.689
C -1.108 -0.094 1.937
N -0.299 1.066 1.592
C 0.876 0.606 0.945
C 1.929 1.681 0.845
N 0.240 0.311 -0.454
C 1.030 0.495 -1.673
H -1.705 -2.298 -1.532
H -1.736 -0.628 -2.091
H -0.340 -1.663 -2.442
H 0.243 -1.743 -0.051
H -2.400 -0.270 0.231
H -1.983 -1.836 0.926
H -1.978 0.226 2.513
H -0.543 -0.788 2.579
H -0.510 1.101 0.074
H 1.300 -0.337 1.319
H 2.253 1.907 1.858
H 1.498 2.591 0.428
H 2.798 1.379 0.258
H 1.774 -0.297 -1.773
H 0.382 0.485 -2.543
H 1.534 1.455 -1.626

Product (Å), 55 kJ/mol from the start
C -1.644 -1.297 -1.904
C -0.676 -1.091 -0.739
C -1.449 -0.674 0.506
C -0.591 -0.421 1.744
N -0.185 0.973 1.839
C 1.058 1.211 1.893
C 1.591 2.599 2.003
N 0.397 -0.138 -0.999
C 1.212 -0.448 -2.162
H -2.412 -2.023 -1.639
H -2.140 -0.355 -2.149
H -1.138 -1.659 -2.796
H -0.182 -2.048 -0.528
H -2.019 0.236 0.293
H -2.178 -1.456 0.721
H -1.189 -0.630 2.632
H 0.272 -1.098 1.749
H 0.006 0.793 -1.082
H 1.791 0.398 1.851
H 2.182 2.707 2.913
H 0.774 3.315 2.016
H 2.254 2.817 1.164
H 1.634 -1.446 -2.037
H 0.681 -0.426 -3.119
H 2.041 0.257 -2.219

Changing bonds at start, saddle and product (Å; atoms numbered as listed): N5–H18 1.02, 1.53, 2.93; C6–N8 1.48, 1.56, 3.26; N8–H18 2.65, 1.21, 1.01